Computed reactant, transition state and product (gas phase, electronic energies; ±1.4 kcal/mol)

CC1CC(=C=O)CCN1 → C=CNCCC(=C)C=O

Reactant (Å):
C 0.8 1.1 1.5
C 1.2 0.1 0.5
C 0.4 -1.2 0.6
C -1.0 -1.0 0.0
C -2.1 -1.2 0.8
O -3.0 -1.4 1.4
C -1.1 -0.4 -1.4
C -0.2 0.8 -1.4
N 1.1 0.5 -1.0
H 1.0 0.8 2.5
H -0.3 1.3 1.4
H 1.3 2.1 1.3
H 2.2 -0.2 0.6
H 0.4 -1.5 1.6
H 0.9 -2.0 0.0
H -2.1 -0.2 -1.6
H -0.7 -1.2 -2.1
H -0.7 1.6 -0.8
H -0.1 1.1 -2.5
H 1.7 1.3 -1.1

Transition state (Å), 68.0 kcal/mol above it:
C 0.8 1.0 1.5
C 1.2 0.1 0.5
C 0.5 -1.3 0.5
C -0.9 -1.1 0.0
C -1.7 -0.4 1.0
O -2.9 -0.4 1.2
C -0.9 -0.6 -1.4
C -0.2 0.7 -1.4
N 1.2 0.5 -0.9
H 1.1 1.0 2.5
H -1.0 0.3 1.5
H 0.2 2.0 1.3
H 2.3 -0.2 0.7
H 0.5 -1.7 1.5
H 1.1 -2.0 -0.1
H -2.0 -0.5 -1.7
H -0.5 -1.3 -2.1
H -0.8 1.5 -0.9
H -0.1 1.1 -2.5
H 1.7 1.4 -1.0

Product (Å), at 13.3 kcal/mol:
C 1.1 1.6 1.2
C 1.8 1.1 0.2
C -0.2 -2.1 0.7
C -0.9 -1.1 0.2
C -1.8 -0.4 1.2
O -2.5 0.5 0.9
C -0.9 -0.6 -1.2
C -0.1 0.7 -1.3
N 1.3 0.5 -0.9
H 1.6 2.0 2.1
H -1.8 -0.8 2.2
H -0.0 1.7 1.2
H 2.9 1.1 0.3
H -0.2 -2.4 1.7
H 0.5 -2.7 0.0
H -1.9 -0.4 -1.5
H -0.4 -1.4 -1.8
H -0.6 1.5 -0.8
H -0.1 1.0 -2.4
H 2.0 0.5 -1.7

Bond lengths, start to saddle to product (Å; atoms in order): C1–H11 1.09, 1.89, 3.86; C2–C3 1.53, 1.65, 3.80; C5–H11 3.16, 1.18, 1.10